Easiest reactions found, calculated (electronic energies, gas phase; products apart; closed-shell steps only)

From CC1=CCC=C(C#N)P1O

| product | barrier (kcal/mol) | reaction energy (kcal/mol) |
|---|---|---|
| CC12CCC=C(C#N)P1O2 | 64.7 ± 0.7 | 12.7 ± 0.7 |


From C=C(/N=C\C)C(C)(C)N

| product | barrier (kcal/mol) | reaction energy (kcal/mol) |
|---|---|---|
| CC(C)(N)C1=NCCC1 | 72.7 ± 0.7 | -20.0 ± 0.6 |


From C[C@]12O[C@H]1OC2=O

| product | barrier (kcal/mol) | reaction energy (kcal/mol) |
|---|---|---|
| CC(=C=O)OC=O | 26.7 ± 0.3 | -16.9 ± 0.3 |
| CC1(C=O)OC1=O | 31.8 ± 0.3 | -12.6 ± 0.3 |


From C#C/C=C/C(C)(C)C=C

| product | barrier (kcal/mol) | reaction energy (kcal/mol) |
|---|---|---|
| CC1(C)[C@H]2C=C=CC[C@@H]21 | 56.4 ± 0.4 | 43.4 ± 0.4 |
| C=C=C[C@H]1C[C@@]1(C)C=C | 80.4 ± 0.4 | 5.7 ± 0.4 |
| C=C=CC1C(=C)C1(C)C | 87.0 ± 0.4 | 15.2 ± 0.4 |
| CC1(C)C=CCC2=CC21 | 100.1 ± 0.5 | 3.4 ± 0.4 |
| C#CC1C=CC(C)(C)C1 | 106.9 ± 0.5 | -16.4 ± 0.4 |


From CC(=S)N(/C=C(\N)O)P(C)F

| product | barrier (kcal/mol) | reaction energy (kcal/mol) |
|---|---|---|
| C/C([S-])=N/C(C(=[NH2+])O)P(C)F | 38.4 ± 0.9 | 15.2 ± 0.8 |
| CC(=S)N(CC(N)=O)P(C)F | 41.0 ± 0.8 | -23.4 ± 0.8 |
| CC(=S)N(/C=C(\[NH3+])[O-])P(C)F | 43.8 ± 0.8 | 17.1 ± 0.8 |
| CC(=S)N(C=C=N)P(C)F.O | 70.2 ± 0.8 | 27.5 ± 0.8 |


From FC1=NCOC1F

| product | barrier (kcal/mol) | reaction energy (kcal/mol) |
|---|---|---|
| C=NC(F)(F)C=O | 49.8 ± 0.5 | 10.4 ± 0.5 |
| C=N[C@]1(F)O[C@@H]1F | 54.3 ± 0.5 | 27.0 ± 0.5 |
| F.Fc1cocn1 | 61.6 ± 0.5 | 3.4 ± 0.5 |
| C=NC(F)C(=O)F | 67.3 ± 0.5 | 0.1 ± 0.5 |
| Fc1ncoc1F.[H][H] | 69.4 ± 0.5 | 34.5 ± 0.5 |
| F[C-]1[NH+]=COC1F | 77.9 ± 0.5 | 46.6 ± 0.5 |
| FC1=NC[OH+][C-]1F | 84.7 ± 0.5 | 74.6 ± 0.5 |
| C=O.N#CC(F)F | 94.3 ± 0.5 | 25.0 ± 0.5 |